Lowest calculated barriers found (electronic energies, gas phase; products apart; machine-learned potential, ±0.03 eV)

**C[C@@H]1COCO[C@]1(N)Cl**

| product | barrier (eV) | reaction energy (eV) | kind |
|---|---|---|---|
| CC1COCOC1=N.Cl | 0.75 | 0.59 | loss of hydrogen chloride |
| CC(COCO)C(=N)Cl | 2.51 | 0.53 |  |
| C=O.CC(CO)C(=N)Cl | 2.58 | 1.13 | loss of formaldehyde |
| CC1=C(N)OCOC1.Cl | 3.25 | 0.84 | loss of hydrogen chloride |
| C/C(COCO)=C(\N)Cl | 3.36 | 0.83 |  |